Loss of ethane, calculated barrier and reaction energy (gas phase, no zero-point energy; products apart; closed-shell steps only; machine-learned potential, ±0.02 eV)

(barrier, reaction energy; eV)
CCC/C=C(\O)SC>>C=CC(=O)SC.CC  2.76  0.16
CCC(=O)C(S)N(C)C>>CC.CN(C)C1SC1=O  2.94  1.17
CCS/C(=N\C)OC>>C=NC(=S)OC.CC  2.96  0.76
CCC(N)(S)C(C)C>>CC.CC(C)C(N)=S  3.04  0.05
CCC(=O)CCCP>>CC.O=C1CCCP1  3.35  0.21
CCC1CCC=C1S>>CC.SC1=CCC=C1  3.47  0.86
CC[C@@](O)(OC)[C@@H](N)C=O>>CC.COC(=O)C(N)C=O  3.63  0.12
CCC(=O)CCCP>>CC.O=C=CCCP  3.85  1.25
CCS/C(=C/N)CC>>CC.CCS[C]C=N  4.05  2.79
CC[C@@](C)(NC)[C@@H](C)CS>>C=C(NC)C(C)CS.CC  4.32  0.65
CCC(CC=N)N[SiH3]>>CC.N=CC/C=N/[SiH3]  4.38  0.90
CCC(=N)C(C)Cl>>CC.CC(Cl)C#N  4.44  0.48